Computed reactions, easiest found (gas phase, electronic energies; reactants and products apart; from a machine-learned potential, ±0.6 kcal/mol)

C[C@H]1N=C2CS[C@]2(S)O1
→ CC1N=C(CS)C(=S)O1: Ea = 10 kcal/mol   energy change -27 kcal/mol
→ CC(O)/N=C1/CSC1=S: Ea = 37 kcal/mol   energy change -8 kcal/mol
→ Cc1nc(CS)c(S)o1: Ea = 41 kcal/mol   energy change -30 kcal/mol


C/C(O)=C(\S)C(C)O
→ C/C=C(\S)C(C)=O.O: Ea = 28 kcal/mol   energy change +1 kcal/mol
→ C[C@H](O)[C@H]1S[C@@]1(C)O: Ea = 45 kcal/mol   energy change -3 kcal/mol
→ C.CC(=O)/C(S)=C/O: Ea = 57 kcal/mol   energy change +6 kcal/mol
→ C=C(O)C(=S)C(C)O.[H][H]: Ea = 61 kcal/mol   energy change +31 kcal/mol
→ C[C@H](O)C(=S)[C@H](C)O: Ea = 64 kcal/mol   energy change +2 kcal/mol
→ C/C=C(/S)C(C)(O)O: Ea = 71 kcal/mol   energy change +1 kcal/mol


NC(=C=S)[C@H]1[C@@H](O)OP1Br
→ NC(=C=S)/C=C\O.O=PBr: Ea = 25 kcal/mol   energy change +9 kcal/mol
→ N/C(C=S)=C/P(Br)OC=O: Ea = 26 kcal/mol   energy change -26 kcal/mol


NC1=C=CC(O)NO1
→ C#CC(N)=O.N=CO: Ea = 11 kcal/mol   energy change -52 kcal/mol
→ N=C1C=CC(O)NO1: Ea = 25 kcal/mol   energy change -43 kcal/mol
→ NC1=C=CC=NO1.O: Ea = 52 kcal/mol   energy change -3 kcal/mol
→ N=C=C=CC(O)NO: Ea = 53 kcal/mol   energy change -1 kcal/mol


FC#CC(F)Cl.O/C=N/CPS
→ O=CN(CPS)/C(F)=C/C(F)Cl: Ea = 10 kcal/mol   energy change -66 kcal/mol


C=C(C)CC/C=C\C
→ C=CC(C)CC(=C)C: Ea = 44 kcal/mol   energy change 0 kcal/mol